Loss of hydrogen cyanide: 10 computed examples (gas phase, no zero-point energy; products apart; closed-shell steps only; machine-learned potential, ±0.6 kcal/mol)

(barrier, reaction energy; kcal/mol)
C=CC(C)(C=N)CC>>C#N.C/C=C(/C)CC  41.9  6.4
C=CC(CC)(C[SiH3])N=C>>C#N.C/C=C(\CC)C[SiH3]  42.2  -1.5
C/C(CC=N)=N/C#N>>C#N.C=C(C)NC#N  45.6  14.0
C/C(=C/S)CC#N>>C#N.C=C(C)C=S  49.3  24.2
CC(C)=C(F)OC#N>>C#N.C=C(C)C(=O)F  53.9  -19.4
CC1(C#N)C=NCC1>>C#N.CC1=CN=CC1  59.5  23.8
COC(Cl)NC(=O)C#N>>C#N.COC(Cl)N=C=O  66.9  14.9
C=C(F)/N=C\F>>C#N.C=C(F)F  86.9  9.9
C/C(CC=N)=N/C#N>>C#N.CC(C)=NC#N  93.6  7.4
C=CC(C)(C=N)CC>>C#N.C=CC(C)CC  95.6  8.7